Calculated reactions, lowest barriers found (gas phase, no zero-point energy; reactants and products apart; closed-shell steps only; from a machine-learned potential)

Reactions of O=C1CC(B(O)O)N1

| product | reaction energy (kJ/mol) | barrier (kJ/mol) | kind |
|---|---|---|---|
| NC1CC(=O)OB1O | -30 ± 2 | 187 ± 2 |  |
| C=CB(O)O.N=C=O | 37 ± 2 | 207 ± 2 | retro-[2+2] cycloaddition |
| C=C([O-])/[NH+]=C/B(O)O | 129 ± 2 | 218 ± 2 | ring opening |
| OB1O[C@@]2(O)C[C@@H]1N2 | 137 ± 2 | 232 ± 2 |  |
| C=C=O.N=CB(O)O | 138 ± 2 | 272 ± 9 | retro-[2+2] cycloaddition |
| OB(O)C1CC(O)=N1 | 59 ± 2 | 283 ± 2 | [1,3] hydrogen shift |
| CC1NC(=O)OB1O | -80 ± 2 | 335 ± 2 |  |
| NC(C=C=O)B(O)O | 66 ± 2 | 360 ± 2 |  |
| OB(O)C1C=C(O)N1 | 126 ± 2 | 376 ± 2 | [1,3] hydrogen shift |
| O=C/N=C\CB(O)O | 3 ± 2 | 394 ± 2 |  |
| O=CN1CC1B(O)O | 74 ± 2 | 408 ± 9 |  |

Reactions of CS(=O)(=O)C1CC(=O)N1

| product | reaction energy (kJ/mol) | barrier (kJ/mol) | kind |
|---|---|---|---|
| C=CS(C)(=O)=O.N=C=O | 47 ± 3 | 243 ± 3 | retro-[2+2] cycloaddition |
| CS(=O)(=O)C1CC(O)=N1 | 55 ± 3 | 264 ± 3 | [1,3] hydrogen shift |
| CS(=O)(O)=C1CC(=O)N1 | 231 ± 3 | 267 ± 3 | [1,3] hydrogen shift |
| C=S(=O)(O)C1CC(=O)N1 | 187 ± 3 | 267 ± 3 | [1,3] hydrogen shift |
| CC(N=C=O)S(C)(=O)=O | -42 ± 3 | 300 ± 3 |  |

Reactions of C=C=C1OOC1=C=O.C=C=NC#CCl

| product | reaction energy (kJ/mol) | barrier (kJ/mol) | kind |
|---|---|---|---|
| C=C1C(=C)N(C#CCl)C(=O)C2=C1OO2 | -364 ± 4 | 21 ± 4 | [4+2] cycloaddition |
| C=C1N=C=C(Cl)C(=C)C12OOC2=C=O | -223 ± 4 | 70 ± 4 | [4+2] cycloaddition |